Calculated reactions (gas phase, no zero-point energy; relative to separate molecules; closed-shell steps only; from a machine-learned potential)

reactant: C1NOC1[CH:4]=[CH2:3].Cl[C:2]1=C([SH:1])CC1
product: Cl[C@@:2]1([C@H:4]([C@@H]2CNO2)[CH3:3])CCC1=[S:1]
bonds: broken S1-H5; formed C2-C4, H5-C3
barrier: 23.8 ± 0.9 kcal/mol

reactant: C1NOC1[CH:4]=[CH2:3].S[C:1]1=C(Cl)[CH2:2]C1
product: S[C@@:1]1([C@@H:4]([C@@H]2CNO2)[CH3:3])C[CH:2]=C1Cl
bonds: broken C2-H5; formed C1-C4, H5-C3
barrier: 35.8 ± 0.9 kcal/mol

reactant: C1NOC1[CH:4]=[CH2:3].SC1=[C:1](Cl)C[CH2:2]1
product: SC1=[CH:2]C[C@@:1]1(Cl)[C@H:4]([C@@H]1CNO1)[CH3:3]
bonds: broken C2-H5; formed C1-C4, H5-C3
barrier: 36.1 ± 0.8 kcal/mol

reactant: C1NOC1[CH:3]=[CH2:2].ClC1=C([SH:1])CC1
product: ClC1=C([S:1][C@H:3]([C@@H]2CNO2)[CH3:2])CC1
bonds: broken S1-H4; formed S1-C3, H4-C2
barrier: 42.9 ± 0.9 kcal/mol

reactant: CN(C)[C:1]#CN(CF)C[PH2:2]
product: CN(C)[CH:1]1[C]N(CF)C[PH:2]1
bonds: broken P2-H3; formed C1-P2, C1-H3
barrier: 24.6 ± 0.7 kcal/mol

reactant: CN(C)C#C[N:1](CF)[CH2:2][PH2:3]
product: CN(C)C#C[NH:1]CF.[CH2:2]=[PH:3]
bonds: broken N1-C2, P3-H4; formed N1-H4
barrier: 55.2 ± 0.7 kcal/mol

reactant: CN(C)[C:1]#C[N:2](CP)[CH2:3]F
product: CN(C)[C:1](=C=[N:2]CP)[CH2:3]F
bonds: broken N2-C3; formed C1-C3
barrier: 67.7 ± 2.1 kcal/mol

reactant: C=C[C@@](C)(CC)[Si@@H:1](C)[S:2][CH3:3]
product: C=CC(C)(CC)[Si:1](C)=[S:2].[CH4:3]
bonds: broken Si1-H4, S2-C3; formed C3-H4
barrier: 82.7 ± 0.7 kcal/mol

reactant: CC[C@@](C)([Si@@H](C)S[CH3:3])[CH:2]=[CH2:1]
product: CC[C@@]1(C)[Si@@H](C)S[CH2:3][CH2:1][CH2:2]1
bonds: broken C3-H4; formed C1-C3, C2-H4
barrier: 96.4 ± 0.8 kcal/mol

reactant: S/C(C=[CH2:4])=[CH:3]\C[C:2]#[CH:1]
product: SC1=C[CH2:4][CH:1]=[C:2]2C[CH:3]12
bonds: formed C1-C4, C2-C3
barrier: 43.3 ± 0.6 kcal/mol

reactant: C=[CH:4]/C(S)=[CH:3]/C[C:2]#[CH:1]
product: C=[C:4]=C(S)[CH:3]1C[C:2]1=[CH2:1]
bonds: broken C4-H5; formed C1-H5, C2-C3
barrier: 65.1 ± 0.6 kcal/mol